Calculated reactions, lowest barriers found (gas phase, electronic energies; products apart; closed-shell steps only; from a machine-learned potential)

Reactions of NC(=C=O)C1CCN1
- NC1=CCCNC1=O: ΔE = -58.2 ± 0.6 kcal/mol   barrier 27.1 ± 0.6 kcal/mol
- N=CC/C=C(/N)C=O: ΔE = -24.2 ± 0.6 kcal/mol   barrier 46.1 ± 0.7 kcal/mol
- NC1=C(O)N2CCC12: ΔE = +8.7 ± 0.6 kcal/mol   barrier 57.4 ± 0.6 kcal/mol
- N[C@@H]1C(=O)N2CC[C@H]12: ΔE = -11.7 ± 0.6 kcal/mol   barrier 63.7 ± 0.6 kcal/mol
- C1=CNC1.NC#CO: ΔE = +59.9 ± 0.6 kcal/mol   barrier 65.3 ± 0.6 kcal/mol

Reactions of C=C(CC)C(F)OC=S
- CC/C(=C/F)CSC=O: ΔE = -9.1 ± 0.6 kcal/mol   barrier 35.1 ± 0.6 kcal/mol
- C/C=C1\C[C@@H](S)O[C@@H]1F: ΔE = -9.9 ± 0.6 kcal/mol   barrier 40.5 ± 0.6 kcal/mol
- C/C=C1/C[C@@H](S)O[C@@H]1F: ΔE = -9.2 ± 0.6 kcal/mol   barrier 40.6 ± 0.6 kcal/mol
- CC/C(C)=C/F.O=C=S: ΔE = -20.4 ± 0.6 kcal/mol   barrier 45.2 ± 0.6 kcal/mol
- CC/C(=C\F)CSC=O: ΔE = -8.9 ± 0.6 kcal/mol   barrier 51.9 ± 0.7 kcal/mol
- C=C1[C@@H](F)O[C@H](S)[C@H]1C: ΔE = -9.4 ± 0.7 kcal/mol   barrier 72.4 ± 0.6 kcal/mol

Reactions of COC(=O)CC(C)(C)C
- C=C(C)C.C=C(O)OC: ΔE = +48.3 ± 0.4 kcal/mol   barrier 70.7 ± 0.4 kcal/mol
- CO/C(O)=C\C(C)(C)C: ΔE = +30.2 ± 0.4 kcal/mol   barrier 74.2 ± 0.4 kcal/mol
- CC(C)(C)C=C=O.CO: ΔE = +41.5 ± 0.4 kcal/mol   barrier 76.2 ± 0.4 kcal/mol
- CC(C)(C)CC1(O)CO1: ΔE = +30.6 ± 0.4 kcal/mol   barrier 92.4 ± 0.4 kcal/mol
- C=C(OC)OC(C)(C)C: ΔE = +33.6 ± 0.4 kcal/mol   barrier 98.5 ± 2.1 kcal/mol
- C=O.CC(C)(C)C[C]O: ΔE = +86.8 ± 0.4 kcal/mol   barrier 107.6 ± 0.4 kcal/mol
- CCC(C)(C)O[C]OC: ΔE = +56.4 ± 0.4 kcal/mol   barrier 121.2 ± 0.4 kcal/mol
- COCC(C)(C)C.[C-]#[O+]: ΔE = +25.9 ± 0.4 kcal/mol   barrier 122.0 ± 0.4 kcal/mol

Reactions of [BH3-]O/C(OCC(=O)O)=[O+]\C
- BOC(OC)OCC(=O)O: ΔE = -21.3 ± 0.7 kcal/mol   barrier 15.5 ± 0.7 kcal/mol
- BOC(=O)OCC(=O)O.C: ΔE = -37.6 ± 0.7 kcal/mol   barrier 48.5 ± 0.8 kcal/mol
- CO.[BH3-]OC1=[O+]C(=O)CO1: ΔE = +20.8 ± 0.7 kcal/mol   barrier 57.3 ± 0.7 kcal/mol
- [BH3-][OH+]C1(OC)OC=C(O)O1: ΔE = +41.5 ± 0.7 kcal/mol   barrier 64.3 ± 0.7 kcal/mol
- B.COCC(=O)O.O=C=O: ΔE = +10.9 ± 0.7 kcal/mol   barrier 71.9 ± 0.7 kcal/mol